Calculated barriers for different R in [R]C(=C)COC=CCC ([3,3] sigmatropic shift) (gas phase, electronic energies; lowest routes found; machine-learned potential)

R = vinyl: C=CC(=C)CO/C=C/CC → C=CC(=C)CC(C=O)CC

| R | barrier (kcal/mol) | reaction energy (kcal/mol) |
|---|---|---|
| carbamoyl | 34.9 ± 0.8 | -16.2 ± 0.8 |
| H | 29.3 ± 0.3 | -18.2 ± 0.3 |
| methoxy | 34.4 ± 0.4 | -18.4 ± 0.4 |
| carboxymethyl | 30.0 ± 0.5 | -18.0 ± 0.5 |
| vinyl | 35.4 ± 0.4 | -17.0 ± 0.4 |
| bromo | 30.4 ± 0.7 | -18.1 ± 0.6 |